Computed reactions, easiest found (electronic energies, gas phase; reactants and products apart; machine-learned potential, ±0.4 kcal/mol)

Start: Cl.O=C(O)C[SiH3]

| product | barrier (kcal/mol) | reaction energy (kcal/mol) | kind |
|---|---|---|---|
| OC(O)(Cl)C[SiH3] | 27.1 | +6.9 | addition |
| O.O=C(Cl)C[SiH3] | 31.1 | +8.8 |  |
| O=C(O)C[SiH2]Cl.[H][H] | 36.5 | -19.2 |  |